Easiest reactions found, calculated (gas phase, electronic energies; reactants and products apart; from a machine-learned potential)

CC(=O)O.F/C=C\CCl
→ C=CC(F)OC(C)=O.Cl: reaction energy -1.5 ± 0.6 kcal/mol, barrier 32.9 ± 0.6 kcal/mol
→ CC(=O)OC(F)CCCl: reaction energy -21.1 ± 0.6 kcal/mol, barrier 34.4 ± 0.6 kcal/mol
→ CC(=O)OC(CF)CCl: reaction energy -15.8 ± 0.6 kcal/mol, barrier 40.8 ± 0.7 kcal/mol
→ CC(O)(O)C(F)/C=C/Cl: reaction energy -0.2 ± 0.6 kcal/mol, barrier 47.6 ± 0.6 kcal/mol
→ CC(O)(O)C(F)/C=C\Cl: reaction energy 0.1 ± 0.6 kcal/mol, barrier 50.6 ± 0.6 kcal/mol
→ C=C(O)OC(F)CCCl: reaction energy 4.3 ± 0.6 kcal/mol, barrier 50.7 ± 0.6 kcal/mol
→ C=C(O)OC(CF)CCl: reaction energy 11.4 ± 0.6 kcal/mol, barrier 55.4 ± 0.6 kcal/mol

Cl.O=[N+]([O-])/C=C\CCl
→ [O-]/[N+](O)=C/C(Cl)CCl: reaction energy -7.1 ± 0.6 kcal/mol, barrier 17.9 ± 0.6 kcal/mol
→ O=[N+]([O-])CC(Cl)CCl: reaction energy -20.5 ± 0.6 kcal/mol, barrier 44.4 ± 0.6 kcal/mol

CC(N)(N)C[C@H]1C(=N)[C@@H]1N
→ CC(N)(N)C/C=C/N.[C-]#[NH+]: reaction energy 1.6 ± 0.7 kcal/mol, barrier 36.9 ± 0.7 kcal/mol
→ C[C@]1(N)C[C@H](CN)C(=N)N1: reaction energy -47.0 ± 0.7 kcal/mol, barrier 46.4 ± 0.7 kcal/mol
→ CC(=N)C[C@H]1C(=N)[C@@H]1N.N: reaction energy 12.2 ± 0.7 kcal/mol, barrier 56.9 ± 0.7 kcal/mol
→ CC(N)(N)C/C=C(/N)C=N: reaction energy -28.4 ± 0.7 kcal/mol, barrier 63.9 ± 0.7 kcal/mol
→ CC(N)(N)CC(C#N)CN: reaction energy -38.1 ± 0.7 kcal/mol, barrier 77.1 ± 0.8 kcal/mol

CC(S)=C=NCC(C)C
→ C=C(C)C.CC(S)C#N: reaction energy -4.7 ± 0.6 kcal/mol, barrier 40.7 ± 0.7 kcal/mol
→ CC(C)C/N=C1\SC1C: reaction energy -7.7 ± 0.6 kcal/mol, barrier 43.2 ± 0.7 kcal/mol
→ C[C-](C#N)[SH+]CC(C)C: reaction energy 20.4 ± 0.6 kcal/mol, barrier 50.0 ± 2.1 kcal/mol
→ CC(=S)/C=N\CC(C)C: reaction energy -5.6 ± 0.6 kcal/mol, barrier 54.0 ± 0.6 kcal/mol
→ C=CC.C=N/C=C(\C)S: reaction energy 17.4 ± 0.6 kcal/mol, barrier 54.8 ± 0.6 kcal/mol

N[C@]1(O)C(F)=C2C[C@@H]21
→ N/C(O)=C(\F)C1=CC1: reaction energy -31.5 ± 0.6 kcal/mol, barrier 43.5 ± 0.6 kcal/mol

NNBCBr
→ BrC[BH-]1N[NH2+]1: reaction energy 10.3 ± 0.3 kcal/mol, barrier 23.6 ± 0.3 kcal/mol
→ CB(Br)NN: reaction energy -33.0 ± 0.4 kcal/mol, barrier 58.8 ± 0.3 kcal/mol